Calculated reaction energies (electronic energies, gas phase; products apart; ±2 kJ/mol)

{"reactant": "CNC(C)(N=O)PC", "reactions_kj_mol": [{"product": "CNC1(C)[NH+]([O-])P1C", "reaction_energy": 30}]}

* * *

{"reactant": "ClC(Cl)/N=C1/CN1", "reactions_kj_mol": [{"product": "Cl.Cl/C=N/C1=NC1", "reaction_energy": 55, "type": "loss of hydrogen chloride"}, {"product": "C=N.[C-]#[N+]C(Cl)Cl", "reaction_energy": 59, "type": "retro-[2+1] cycloaddition"}, {"product": "N=C1CN1C(Cl)Cl", "reaction_energy": -1, "type": "[1,3] shift of a group"}, {"product": "C=[NH+]/[C-]=N\\C(Cl)Cl", "reaction_energy": 111, "type": "ring opening"}, {"product": "CN=C=NC(Cl)Cl", "reaction_energy": -96}, {"product": "C=C(N)N=C(Cl)Cl", "reaction_energy": -110}]}